Calculated reaction energies (electronic energies, gas phase; from a machine-learned potential, ±4 kJ/mol)

Start: Nc1ccc(C2CC(=O)NC2=O)cc1
1. Nc1ccc(C2CC(=O)N=C2O)cc1; energy change 66 kJ/mol  ([1,3] hydrogen shift)
2. N=C1C=CC(C2CC(=O)NC2=O)=CC1; energy change 115 kJ/mol  ([1,3] hydrogen shift)
3. Nc1ccc(CCC(=O)N=C=O)cc1; energy change 75 kJ/mol
4. CC(C(=O)N=C=O)c1ccc(N)cc1; energy change 72 kJ/mol